Lowest calculated barriers found (gas phase, no zero-point energy; relative to separate molecules; products apart, ions in contact; closed-shell steps only)

reaction, barrier, reaction energy (kJ/mol)
C1CC2(C1)CO2.C=COOOCl>>C1COC2(C1)CO2.C=C[O+]=O.[Cl-],274 ± 4,-193 ± 9
CCN(C)COCCl>>CC1COCN1C.Cl,288 ± 3,+11 ± 2
CCN(C)COCCl>>C=C.CNCOCCl,309 ± 2,+91 ± 2
CCN(C)COCCl>>CCN(C)C(Cl)OC,319 ± 2,-12 ± 2
BC(C)=C=C(C)C(C)(N)N>>BC(C)=C=C(C)C(C)=N.N,241 ± 3,+33 ± 3
BC(C)=C=C(C)C(C)(N)N>>BC(C)=C=C(C)C(=N)N.C,352 ± 9,+21 ± 3